Computed reactions, easiest found (gas phase, no zero-point energy; relative to separate molecules; from a machine-learned potential)

{"reactant": "C=CNC=O.[C-]1=CCP=[O+]1", "reactions_ev": [{"product": "O=C/[NH+]=C\\CC1=CC[P-]O1", "barrier": 0.04, "reaction_energy": -2.04, "error": 0.09, "type": "addition"}]}


{"reactant": "CC(=O)C(=O)/N=C\\S", "reactions_ev": [{"product": "CC(=O)/C(O)=N/C=S", "barrier": 0.26, "reaction_energy": 0.03, "error": 0.02, "type": "[1,5] hydrogen shift"}]}


{"reactant": "CC(=S)P(F)F.O=C1B2OC21F", "reactions_ev": [{"product": "C/C(=[S+]/C(F)=C(\\[O-])B=O)P(F)F", "barrier": 0.23, "reaction_energy": -3.11, "error": 0.04}]}